Computed barriers and reaction energies (electronic energies, gas phase; reactants and products apart; from a machine-learned potential, ±0.7 kcal/mol)

reactant: C1NC1O[C:2]#[N:1].F[CH:3]1C=[CH:4]O1
product: F[C:3]1=C[C@@H:4]([C:2](O[C@H]2CN2)=[NH:1])O1
bonds: broken C3–H5; formed N1–H5, C2–C4
reaction energy: -29.4 kcal/mol
barrier: 38.7 kcal/mol

reactant: O=c1ocnc([CH3:1])c1[CH2:2][Cl:3]
product: O=c1ocnc(=[CH2:1])c1=[CH2:2].[ClH:3]
bonds: broken C1–H4, C2–Cl3; formed Cl3–H4
reaction energy: 27.3 kcal/mol
barrier: 48.9 kcal/mol

reactant: Cc1n[cH:1]oc(=O)c1[CH2:2][Cl:3]
product: CC1=N[CH:1]([Cl:3])OC(=O)C1=[CH2:2]
bonds: broken C2–Cl3; formed C1–Cl3
reaction energy: 11.8 kcal/mol
barrier: 55.1 kcal/mol

reactant: Cc1n[cH:1]oc(=O)[c:2]1CCl
product: CC1=N[C@@H:1]2OC(=O)[C@:2]12CCl
bonds: formed C1–C2
reaction energy: 39.4 kcal/mol
barrier: 65.3 kcal/mol

reactant: Cc1n[cH:1]oc(=O)c1[CH2:2]Cl
product: CC1=N[CH2:1]OC(=O)/C1=[CH:2]\Cl
bonds: broken C2–H3; formed C1–H3
reaction energy: 16.7 kcal/mol
barrier: 79.1 kcal/mol

reactant: ClCc1c([CH3:1])ncoc1=[O:2]
product: ClCC1=C([OH:2])OC=NC1=[CH2:1]
bonds: broken C1–H3; formed O2–H3
reaction energy: 23.5 kcal/mol
barrier: 108.9 kcal/mol

reactant: CC1(NCN)C(=[O:4])[O:3][CH2:2][NH:1]1
product: CC(NCN)(C(=[O:3])[OH:4])[N:1]=[CH2:2]
bonds: broken N1–H5, C2–O3; formed O4–H5
reaction energy: 5.3 kcal/mol
barrier: 34.9 kcal/mol

reactant: CC1(NC[NH2:1])NCO[C:2]1=[O:3]
product: C[C@]12NCO[C@@:2]1([OH:3])[NH:1]CN2
bonds: broken N1–H4; formed N1–C2, O3–H4
reaction energy: 2.2 kcal/mol
barrier: 41.0 kcal/mol

reactant: CC1([NH:1][CH2:2][NH2:3])NCOC1=O
product: CC1([N:1]=[CH2:2])NCOC1=O.[NH3:3]
bonds: broken N1–H4, C2–N3; formed N3–H4
reaction energy: 13.3 kcal/mol
barrier: 49.7 kcal/mol

reactant: CC1([NH:1][CH2:2][NH2:3])NCOC1=O
product: CC1([NH2:1])NCOC1=O.[CH2:2]=[NH:3]
bonds: broken N1–C2, N3–H4; formed N1–H4
reaction energy: 17.1 kcal/mol
barrier: 62.8 kcal/mol

reactant: CC1(NCN)N[CH2:1][O:2][C:3]1=O
product: CC(NCN)(N[CH:1]=[O:2])[CH:3]=O
bonds: broken C1–H4, O2–C3; formed C3–H4
reaction energy: 5.0 kcal/mol
barrier: 77.3 kcal/mol

reactant: C1=NNN1[C:2]#[CH:1].CN1N[CH:3]=C1[PH2:4]
product: CN1N[CH:3]([C:2](N2C=NN2)=[CH2:1])C1=[PH:4]
bonds: broken P4–H5; formed C1–H5, C2–C3
reaction energy: -56.9 kcal/mol
barrier: 19.9 kcal/mol

reactant: C#CN1N[N:2]=[CH:1]1.CN1N[CH:3]=C1[PH2:4]
product: C#CN1N[NH:2][C@H:1]1[C@@H:3]1NN(C)C1=[PH:4]
bonds: broken P4–H5; formed C1–C3, N2–H5
reaction energy: -23.2 kcal/mol
barrier: 24.7 kcal/mol

reactant: C1=NNN1[C:2]#[CH:1].CN1C(P)=C[NH:3]1
product: CN1C(P)=C[N:3]1[C:2](N1C=NN1)=[CH2:1]
bonds: broken N3–H4; formed C1–H4, C2–N3
reaction energy: -48.4 kcal/mol
barrier: 41.6 kcal/mol